Lowest calculated barriers found (gas phase, electronic energies; products apart; closed-shell steps only; machine-learned potential, ±0.6 kcal/mol)

reaction, barrier, reaction energy (kcal/mol)
CCCN(CC)OCC(N)=O >> C/C=N/CCC.NC(=O)CO  59.8  -21.7
CCCN(CC)OCC(N)=O >> C=NCC.CCOCC(N)=O  88.6  -8.8
C=NSC(=C)CC(C)C >> C#N.CC(=S)CC(C)C  35.5  -6.0
C=NSC(=C)CC(C)C >> C#CCC(C)C.C=[NH+][S-]  56.2  43.7
C=NSC(=C)CC(C)C >> C=CC.C=NSC(=C)C  58.4  24.5
C=NSC(=C)CC(C)C >> [CH]NSC(=C)CC(C)C  82.7  39.5